Computed reactions and their energies (gas phase, electronic energies; products apart; closed-shell steps only; ±2 kJ/mol)

product, reaction energy (kJ/mol)

CC1(C)CC=NNC1
CC(C)(C=N)CC=N	-7
C=CNNCC(=C)C	131
C=CNNC=C(C)C	115
CC(C)(C)/C=C\N=N	93
COC/C=N/NCF
C=N/N=C/COC.F	50
C=CNNCF.C=O	69
COCC#N.NCF	-63
CO/C=C/NNCF	43
CS/C(F)=C(/C)N
C.CC(=N)C(F)=S	42
CSC(F)C(C)=N	-8